Calculated barriers for different R in [R]C(=O)CC=O ([1,3] hydrogen shift) (electronic energies, gas phase; closed-shell steps only; lowest routes found; machine-learned potential)

R = aminomethyl: NCC(=O)CC=O → NC/C(O)=C/C=O

R,barrier / kcal/mol,reaction energy / kcal/mol
trimethylsilyl,55.3 ± 0.6,-8.2 ± 0.6
phenyl,56.2 ± 0.5,-4.5 ± 0.5
dimethylphosphino,56.2 ± 0.6,-3.6 ± 0.6
cyclopropyl,57.1 ± 0.3,-2.6 ± 0.3
tert-butyl,57.2 ± 0.4,-4.9 ± 0.4
2-thienyl,57.3 ± 0.7,-3.6 ± 0.7
isopropyl,58.0 ± 0.3,-4.8 ± 0.3
ethyl,58.1 ± 0.3,-4.7 ± 0.3
methyl,58.2 ± 0.3,-5.5 ± 0.2
propynyl,58.6 ± 0.3,-5.5 ± 0.3
ethynyl,58.6 ± 0.3,-6.0 ± 0.3
4-pyridyl,58.6 ± 0.8,-5.2 ± 0.8
aminomethyl,58.9 ± 0.5,-4.0 ± 0.5
methylthio,60.0 ± 0.5,2.7 ± 0.5
fluoromethyl,60.6 ± 0.5,-5.5 ± 0.5
propargyl,60.8 ± 0.3,-4.7 ± 0.3
hydroxymethyl,60.8 ± 0.3,-2.1 ± 0.3
oxiranyl,60.9 ± 0.3,-4.9 ± 0.3
cyano,61.9 ± 0.5,-6.6 ± 0.5
trifluoromethyl,63.3 ± 0.6,-6.0 ± 0.6
acetyl,63.3 ± 0.3,-4.7 ± 0.3
formyl,63.5 ± 0.3,-5.6 ± 0.3
hydroxy,64.3 ± 0.3,4.0 ± 0.3
acetoxy,65.2 ± 0.4,3.4 ± 0.4
chloro,66.6 ± 0.4,3.0 ± 0.4
methylsulfonyl,66.7 ± 0.6,-2.1 ± 0.6
bromo,67.2 ± 0.4,3.8 ± 0.4
methylsulfinyl,68.0 ± 0.6,-0.5 ± 0.6
fluoro,69.7 ± 0.4,5.0 ± 0.4